Computed barriers and reaction energies (electronic energies, gas phase; relative to separate molecules; products apart, ions in contact; closed-shell steps only; from a machine-learned potential)

reactant: CCC[C@](C)(F)[C@@H:1]([NH2:2])[F:3]
product: CCCC(C)(F)[CH:1]=[NH:2].[FH:3]
bonds: broken C1-F3, N2-H4; formed F3-H4
barrier: 1.87 ± 0.03 eV
reaction energy: 0.73 ± 0.03 eV

reactant: CC[CH2:1][C@@:2](C)([C@@H](N)F)[F:3]
product: CC/[CH:1]=[C:2](\C)C(N)F.[FH:3]
bonds: broken C1-H4, C2-F3; formed F3-H4
barrier: 2.54 ± 0.03 eV
reaction energy: 0.72 ± 0.03 eV

reactant: CCC[C@:1]([C@@H](N)F)([CH3:2])[F:3]
product: CCC[C:1](C(N)F)=[CH2:2].[FH:3]
bonds: broken C1-F3, C2-H4; formed F3-H4
barrier: 2.82 ± 0.03 eV
reaction energy: 0.77 ± 0.03 eV

reactant: C1PC(=[S:2])C1=[CH2:1].C[C:3]1=[N:4]NC1N
product: C[C@@:3]12[C@@H](N)N[N:4]1[S:2]C1=C(CP1)[CH2:1]2
bonds: formed C1-C3, S2-N4
barrier: 0.63 ± 0.04 eV
reaction energy: -0.97 ± 0.04 eV

reactant: NC1NN=C1[CH3:2].S=C1PCC1=[CH2:1]
product: NC1[NH+]=NC1=[CH2:2].[S-]C1=C([CH3:1])CP1
bonds: broken C2-H3; formed C1-H3
barrier: 1.47 ± 0.04 eV
reaction energy: 0.98 ± 0.11 eV

reactant: C=C1CP[C:1]1=[S:2].CC1=N[NH:3]C1N
product: C=C1CP[C@@H:1]1[S:2][N:3]1N=C(C)[C@H]1N
bonds: broken N3-H4; formed C1-H4, S2-N3
barrier: 1.61 ± 0.04 eV
reaction energy: -0.49 ± 0.04 eV

reactant: C=C1[C@](C)(SN)C[C@:2]2(C[O:3]2)[CH2:1]1
product: C=C1C(C)(SN)C[C:2](C[OH:3])=[CH:1]1
bonds: broken C1-H4, C2-O3; formed O3-H4
barrier: 2.50 ± 0.03 eV
reaction energy: -0.64 ± 0.03 eV

reactant: C=C1C[C@@:1]2(C[O:2]2)[CH2:3][C@@]1(C)SN
product: C=C1C[C:1](C[OH:2])=[CH:3]C1(C)SN
bonds: broken C1-O2, C3-H4; formed O2-H4
barrier: 2.50 ± 0.03 eV
reaction energy: -0.49 ± 0.03 eV

reactant: C=C1C[C@:1]2(C[C@@]1(C)SN)[CH2:2][O:3]2
product: C=C1C[C@H:1]([CH:2]=[O:3])C[C@@]1(C)SN
bonds: broken C1-O3, C2-H4; formed C1-H4
barrier: 2.74 ± 0.09 eV
reaction energy: -0.87 ± 0.03 eV

reactant: COC=[C:2]=C(N)N=[CH2:1]
product: CO/C=[C:2]1/C(N)=N[CH2:1]1
bonds: formed C1-C2
barrier: 1.03 ± 0.03 eV
reaction energy: -0.75 ± 0.02 eV

reactant: C[O:3][CH:2]=C=C(N)N=[CH2:1]
product: C[O:3][CH2:1]/N=C(/N)C#[CH:2]
bonds: broken C2-O3; formed C1-O3
barrier: 1.72 ± 0.02 eV
reaction energy: -0.25 ± 0.02 eV

reactant: CO[CH:4]=C=[C:3](N)[N:2]=[CH2:1]
product: CO[CH2:4]C#[C:3]N.[CH:1]#[N:2]
bonds: broken C1-H5, N2-C3; formed C4-H5
barrier: 2.11 ± 0.03 eV
reaction energy: 0.55 ± 0.02 eV

reactant: C=NC([NH2:1])=[C:2]=COC
product: C=NC(=[NH:1])/[CH:2]=C\OC
bonds: broken N1-H3; formed C2-H3
barrier: 2.13 ± 0.02 eV
reaction energy: -0.84 ± 0.02 eV

reactant: C=N[C:1](N)=C=[CH:2][O:3][CH3:4]
product: C=N[CH:1](N)C#[CH:2].[O:3]=[CH2:4]
bonds: broken C2-O3, C4-H5; formed C1-H5
barrier: 2.41 ± 0.03 eV
reaction energy: 0.91 ± 0.02 eV

reactant: C=NC(N)=[C:1]=C[O:2][CH3:3]
product: C=N/C(N)=[C:1](\C=[O:2])[CH3:3]
bonds: broken O2-C3; formed C1-C3
barrier: 2.58 ± 0.02 eV
reaction energy: -1.78 ± 0.03 eV